Calculated reactions, lowest barriers found (electronic energies, gas phase; reactants and products apart; closed-shell steps only; from a machine-learned potential)

C1=CCC=C1.C=C=Cc1ccc(F)cc1

| product | reaction energy (eV) | barrier (eV) |
|---|---|---|
| C=C=C[C@@]12C=CC(F)=C[C@@H]1[C@H]1C=C[C@@H]2C1 | 0.34 ± 0.05 | 1.50 ± 0.05 |
| Fc1ccc(C#CCC2C=CCC2)cc1 | -0.92 ± 0.05 | 1.50 ± 0.05 |

* * *

C[C@@]1(O)NCO[C@H]1F

| product | reaction energy (eV) | barrier (eV) |
|---|---|---|
| CC(=O)C(F)OCN | 0.45 ± 0.02 | 1.81 ± 0.03 |
| CC1=NCOC1F.O | 0.38 ± 0.03 | 2.49 ± 0.02 |

* * *

C=C=CS.c1c[nH]cn1

| product | reaction energy (eV) | barrier (eV) |
|---|---|---|
| C=C1[C@@H](S)[C@@H]2C=N[C@H]1N2 | -0.65 ± 0.03 | 0.97 ± 0.03 |
| C=C(C=S)C1CNC=N1 | -0.97 ± 0.03 | 1.25 ± 0.03 |
| C=C=CSC1C=NCN1 | 0.19 ± 0.03 | 1.73 ± 0.03 |
| SC#CCC1CNC=N1 | -0.19 ± 0.03 | 1.97 ± 0.03 |

* * *

CCC1(C)N=CCO1

| product | reaction energy (eV) | barrier (eV) |
|---|---|---|
| CC/C(C)=N/CC=O | 0.36 ± 0.02 | 2.57 ± 0.02 |
| CC/C(C)=N\CC=O | 0.40 ± 0.02 | 2.57 ± 0.02 |
| CC/C(C)=N\C1CO1 | 1.20 ± 0.02 | 2.75 ± 0.03 |
| CC.Cc1ncco1 | 0.12 ± 0.02 | 3.04 ± 0.02 |
| CC/C(C)=N\C=C/O | 0.33 ± 0.02 | 3.34 ± 0.02 |
| [C-]#[N+]C(C)(CC)OC | 0.98 ± 0.02 | 3.40 ± 0.02 |

* * *

C=C=CB(O)O.c1c[nH]cn1

| product | reaction energy (eV) | barrier (eV) |
|---|---|---|
| C=C1[C@@H](B(O)O)[C@@H]2C=N[C@H]1N2 | -0.51 ± 0.03 | 0.99 ± 0.03 |
| OB(O)/C=C1/C[C@@H]2N=C[C@H]1N2 | -0.62 ± 0.03 | 1.45 ± 0.03 |
| OB(O)C#CCC1CN=CN1 | -0.23 ± 0.03 | 1.91 ± 0.03 |
| C=C[C@@H](B(O)O)[C@@H]1C=NC=N1 | -0.60 ± 0.03 | 2.12 ± 0.03 |
| C/C(=C\B(O)O)C1C=NC=N1 | -0.72 ± 0.03 | 2.14 ± 0.03 |

* * *

C=C=CC1CCC1.O=[N+]([O-])O

| product | reaction energy (eV) | barrier (eV) |
|---|---|---|
| C=C1ON(O)OC1C1CCC1 | -1.04 ± 0.03 | 1.26 ± 0.03 |
| ON1OC/C(=C\C2CCC2)O1 | -0.92 ± 0.03 | 1.29 ± 0.03 |
| O=[N+]([O-])OC/C=C\C1CCC1 | -1.13 ± 0.03 | 1.47 ± 0.03 |

* * *

C=C=CC(=O)OC.CC(=O)O

| product | reaction energy (eV) | barrier (eV) |
|---|---|---|
| COC(=O)/C=C\COC(C)=O | -1.10 ± 0.02 | 1.48 ± 0.02 |
| C=CC(OC(C)=O)C(=O)OC | -0.99 ± 0.02 | 1.87 ± 0.02 |
| C#C[C@@H](O[C@H](C)O)C(=O)OC | 0.95 ± 0.02 | 2.64 ± 0.02 |

* * *

CSC1=C(F)CC(C)(F)C1

| product | reaction energy (eV) | barrier (eV) |
|---|---|---|
| CSC1=C(F)C=C(C)C1.F | 0.56 ± 0.03 | 2.56 ± 0.03 |
| CSC1=C(F)CC(C)=C1.F | 0.62 ± 0.03 | 2.58 ± 0.03 |
| C=C1CC(F)=C(SC)C1.F | 0.78 ± 0.03 | 2.60 ± 0.03 |
| CSC1=C=CC(C)(F)C1.F | 2.79 ± 0.03 | 4.51 ± 0.03 |

* * *

C=C=CC(C)=O.CCO

| product | reaction energy (eV) | barrier (eV) |
|---|---|---|
| C=C(CC(C)=O)OCC | -1.37 ± 0.02 | 1.53 ± 0.02 |
| C=C(/C=C(/C)O)C(C)O | -1.26 ± 0.02 | 2.15 ± 0.02 |
| C=CC(OCC)C(C)=O | -1.00 ± 0.02 | 2.56 ± 0.02 |

* * *

CC(O)OC(F)(F)F

| product | reaction energy (eV) | barrier (eV) |
|---|---|---|
| CC=O.OC(F)(F)F | 0.51 ± 0.02 | 1.80 ± 0.02 |
| C=CO.OC(F)(F)F | 0.91 ± 0.02 | 2.13 ± 0.02 |
| C=COC(F)(F)F.O | 0.98 ± 0.02 | 3.34 ± 0.02 |
| CC(=O)OC(F)(F)F.[H][H] | 0.72 ± 0.02 | 3.87 ± 0.03 |

* * *

C=C(S)C1(S)CC1

| product | reaction energy (eV) | barrier (eV) |
|---|---|---|
| CC(=[SH+])C1([S-])CC1 | 1.34 ± 0.02 | 1.90 ± 0.02 |
| C=C1SC1(S)CC | -0.10 ± 0.02 | 2.12 ± 0.02 |
| SC1=C(S)CCC1 | -1.16 ± 0.02 | 2.20 ± 0.09 |
| CC(=S)C1(S)CC1 | -0.21 ± 0.02 | 2.39 ± 0.02 |
| C=C(S)C(=S)CC | -0.52 ± 0.02 | 2.51 ± 0.02 |
| SC1(S)CC12CC2 | 0.74 ± 0.02 | 3.71 ± 0.09 |
| C=CS.S=C1CC1 | 1.54 ± 0.02 | 3.79 ± 0.02 |

* * *

O=C(CBr)C1(O)CCCC1=S

| product | reaction energy (eV) | barrier (eV) |
|---|---|---|
| O[C@@]12CCC[C@]1(S)O/C2=C\Br | 0.90 ± 0.03 | 2.39 ± 0.04 |
| O=C(CBr)C1(O)CCC=C1S | 0.04 ± 0.03 | 2.39 ± 0.03 |
| O=CCBr.OC1=CCCC1=S | 0.68 ± 0.03 | 3.01 ± 0.03 |
| O[C@@]12CCC=C1SO[C@H]2CBr | 0.68 ± 0.03 | 3.36 ± 0.09 |
| CCCC(=S)C(=O)C(=O)CBr | 0.54 ± 0.03 | 3.93 ± 0.03 |